Ring opening, calculated reaction energy (gas phase, no zero-point energy; machine-learned potential)

(reaction energy; kcal/mol)
FC1CON1SN=S | [O-]CC(F)/N=[S+]/N=S | 18.8 ± 2.1
NC1=C(O)CC1=O | C=C(O)C(N)=C=O | 9.8 ± 0.5
BrC#CC1=COC1 | C=C(C#CBr)C=O | -24.3 ± 0.5
COC1=CSC1 | C=C(C=S)OC | -3.1 ± 0.4
NC1(O)CC=C1[SiH3] | C=C/C([SiH3])=C(/N)O | -14.8 ± 0.5
C=C(Cl)CCCC1C=CC1 | C=C/C=C/CCCC(=C)Cl | -12.0 ± 0.7
C=C(C)[SiH]1CN=C1SC | C=N/C(=[SiH]\C(=C)C)SC | 24.7 ± 0.6
C[C@@H]1CNS[C@@]2(C)[C@@H](C)N12 | C[CH-][N+]1=C(C)SNCC1C | 21.8 ± 0.7
C[C@@]1([C@@H](N)CN)C=N1 | [CH]/N=C(\C)C(N)CN | 9.6 ± 0.6